Easiest reactions found, calculated (gas phase, electronic energies; products apart; closed-shell steps only; machine-learned potential)

reactant: CC[C@H](C#CCN)[Si@@H](N)O
product: CCC=C=CCN.N[SiH]=O
reaction energy: +37.6 ± 0.7 kcal/mol
barrier: 44.1 ± 0.7 kcal/mol

reactant: CC[C@H](C#CCN)[Si@@H](N)O
product: CCC=C=CCN.N=[SiH]O
reaction energy: +51.8 ± 0.7 kcal/mol
barrier: 57.9 ± 0.7 kcal/mol

reactant: CC[C@H](C#CCN)[Si@@H](N)O
product: CCCC#CCN.N[SiH]=O
reaction energy: +36.8 ± 0.7 kcal/mol
barrier: 66.7 ± 0.7 kcal/mol

reactant: CC[C@H](C#CCN)[Si@@H](N)O
product: C#C[C@@H](CC)[Si@@H](N)O.C=N
reaction energy: +24.3 ± 0.7 kcal/mol
barrier: 78.7 ± 0.7 kcal/mol

reactant: CC[C@H](C#CCN)[Si@@H](N)O
product: CC[C@@H]1C=C(CN)N[Si@H]1O
reaction energy: -22.6 ± 0.7 kcal/mol
barrier: 86.9 ± 0.7 kcal/mol

reactant: CC[C@H](C#CCN)[Si@@H](N)O
product: CC[C@H](/C=C1\CN1)[Si@@H](N)O
reaction energy: +11.3 ± 0.7 kcal/mol
barrier: 94.8 ± 0.7 kcal/mol

reactant: C#C/C(C=N)=C(\O)CF
product: O=C(CF)c1cc[nH]c1
reaction energy: -54.1 ± 0.6 kcal/mol
barrier: 26.4 ± 0.6 kcal/mol

reactant: C#C/C(C=N)=C(\O)CF
product: C=C=C(C=N)C(=O)CF
reaction energy: -4.4 ± 0.6 kcal/mol
barrier: 37.1 ± 0.7 kcal/mol

reactant: C#C/C(C=N)=C(\O)CF
product: C=C=C(C=N)/C(O)=C/F
reaction energy: +2.4 ± 0.6 kcal/mol
barrier: 77.7 ± 0.7 kcal/mol

reactant: CC=C=C(C)Cl
product: C=CC#CC.Cl
reaction energy: +15.6 ± 0.4 kcal/mol
barrier: 51.4 ± 0.4 kcal/mol

reactant: CC=C=C(C)Cl
product: C=C=C=CC.Cl
reaction energy: +26.1 ± 0.4 kcal/mol
barrier: 60.1 ± 0.4 kcal/mol

reactant: CC=C=C(C)Cl
product: CC1=C(Cl)C1C
reaction energy: +18.8 ± 0.4 kcal/mol
barrier: 62.7 ± 2.0 kcal/mol

reactant: CC=C=C(C)Cl
product: C=C/C=C(/C)Cl
reaction energy: -15.9 ± 0.4 kcal/mol
barrier: 69.7 ± 0.4 kcal/mol

reactant: C=C[C@]1(C)ON(C)[C@]1(C)CC
product: C/C=C(/C)ON(C)/C(C)=C/C
reaction energy: -2.6 ± 0.8 kcal/mol
barrier: 51.3 ± 0.8 kcal/mol

reactant: C=C[C@]1(C)ON(C)[C@]1(C)CC
product: C=CC(C)=O.CC/C(C)=N/C
reaction energy: -33.8 ± 0.8 kcal/mol
barrier: 55.8 ± 2.1 kcal/mol

reactant: C=C[C@]1(C)ON(C)[C@]1(C)CC
product: C=C(CC)N(C)O/C(C)=C/C
reaction energy: -3.0 ± 0.8 kcal/mol
barrier: 66.4 ± 0.8 kcal/mol

reactant: C=C[C@]1(C)ON(C)[C@]1(C)CC
product: C=C=C(C)C(C)(CC)N(C)O
reaction energy: +8.0 ± 0.8 kcal/mol
barrier: 72.9 ± 0.8 kcal/mol

reactant: CC1(C)SCC=C1C(F)=S
product: CC1(C)[S+]=CC/C1=C(/F)[S-]
reaction energy: +46.2 ± 2.1 kcal/mol
barrier: 54.3 ± 0.7 kcal/mol

reactant: CC1(C)SCC=C1C(F)=S
product: CC1(C)SC=C/C1=C(/F)S
reaction energy: +5.0 ± 0.7 kcal/mol
barrier: 59.2 ± 0.7 kcal/mol

reactant: CC1(C)SCC=C1C(F)=S
product: C=C(C)/C(=C\CS)C(F)=S
reaction energy: +18.9 ± 0.7 kcal/mol
barrier: 66.4 ± 2.1 kcal/mol

reactant: CC1(C)SCC=C1C(F)=S
product: C.Cc1sccc1C(F)=S
reaction energy: -2.3 ± 0.7 kcal/mol
barrier: 73.5 ± 0.7 kcal/mol

reactant: CC1(C)SCC=C1C(F)=S
product: CC1CSCC=C1C(F)=S
reaction energy: -0.5 ± 0.7 kcal/mol
barrier: 86.1 ± 0.7 kcal/mol

reactant: CC1=C(O)[C@H](F)O[C@H]1C
product: Cc1occ(O)c1C.F
reaction energy: +5.1 ± 0.6 kcal/mol
barrier: 52.2 ± 0.7 kcal/mol

reactant: CC1=C(O)[C@H](F)O[C@H]1C
product: C=C/C(C)=C(/O)C(O)F
reaction energy: +10.8 ± 0.6 kcal/mol
barrier: 69.4 ± 0.7 kcal/mol

reactant: CC1=C(O)[C@H](F)O[C@H]1C
product: C[C@H]1C(=O)[C@H](F)O[C@H]1C
reaction energy: -5.0 ± 0.6 kcal/mol
barrier: 71.4 ± 0.6 kcal/mol

reactant: CC1=C(O)[C@H](F)O[C@H]1C
product: CC(=C=O)C(C)OCF
reaction energy: +15.9 ± 0.6 kcal/mol
barrier: 93.3 ± 0.6 kcal/mol